Lowest calculated barriers found (electronic energies, gas phase; reactants and products apart; closed-shell steps only)

# C[C@]1(S)O[C@@H]1Cl.NNBCBr

| product | reaction energy (kcal/mol) | barrier (kcal/mol) |
|---|---|---|
| C[C@@H](S)[C@@H](Cl)OB(CBr)NN | -66.4 ± 0.8 | 26.7 ± 0.8 |

# C=N/C=C1/CO1.OCOC#CCl

| product | reaction energy (kcal/mol) | barrier (kcal/mol) |
|---|---|---|
| OCOC1=C(Cl)CN=CC12CO2 | -91.6 ± 0.8 | 22.7 ± 0.9 |
| C/N=C\[C@]1([C@@H](O)OC#CCl)CO1 | -31.5 ± 0.8 | 58.1 ± 0.8 |

# C=C(NC)C1(O)N=NCCN1

| product | reaction energy (kcal/mol) | barrier (kcal/mol) |
|---|---|---|
| CN[C@]1(C)N2N=CCN[C@]21O | 4.1 ± 0.8 | 34.7 ± 0.8 |
| C=C(NC)C(=O)/N=N\CCN | 2.5 ± 0.8 | 35.2 ± 0.8 |
| C=C(NC)C(=O)NCCN=N | -13.5 ± 0.8 | 40.8 ± 0.8 |
| C=C(NC)C1=NN=CCN1.O | -6.2 ± 0.8 | 46.4 ± 0.8 |
| C=C(NC)C1=NCCN=N1.O | 3.6 ± 0.8 | 50.5 ± 0.8 |
| C=N.C=N/N=C(\O)C(=C)NC | 11.7 ± 0.8 | 54.8 ± 0.8 |

# C[C@H]1N=NC(=O)[C@@H]2OC=C21

| product | reaction energy (kcal/mol) | barrier (kcal/mol) |
|---|---|---|
| CC1N=NC(=O)C=C1C=O | -38.7 ± 0.7 | 24.1 ± 0.7 |
| C[C@@H]1C2=CO[C@@H]2N1N=C=O | 31.9 ± 0.7 | 38.9 ± 0.7 |
| C#CC(C)/N=N\C(=O)C=O | 8.9 ± 0.7 | 70.4 ± 0.7 |
| CC1=NN=C(O)C2OC=C12 | -11.5 ± 0.7 | 74.3 ± 2.1 |

# C=C1C[C@H](C)[C@H](F)C1

| product | reaction energy (kcal/mol) | barrier (kcal/mol) |
|---|---|---|
| C=C1C=CC(C)C1.F | 10.4 ± 0.6 | 55.5 ± 0.6 |
| C=CC(F)CC(=C)C | 18.7 ± 0.6 | 68.5 ± 0.6 |
| C=C1C[C@H](C)C[C@@H]1F | 2.2 ± 0.6 | 83.5 ± 0.6 |

# CCOC(C)N

| product | reaction energy (kcal/mol) | barrier (kcal/mol) |
|---|---|---|
| CC=N.CCO | 17.2 ± 0.4 | 56.9 ± 0.4 |
| C=CN.CCO | 20.2 ± 0.4 | 61.2 ± 0.4 |
| C=C.CC(N)O | 18.4 ± 0.4 | 72.7 ± 0.4 |
| CC=O.CCN | 12.0 ± 0.4 | 76.0 ± 0.4 |
| C=COCC.N | 18.9 ± 0.4 | 77.0 ± 0.4 |
| C.CCOC=N | 8.9 ± 0.4 | 89.7 ± 0.4 |

# N#COCC(=N)C[SiH3]

| product | reaction energy (kcal/mol) | barrier (kcal/mol) |
|---|---|---|
| C=C(C[SiH3])NN=C=O | 6.1 ± 0.6 | 35.8 ± 0.6 |
| C#N.N=C1CO[SiH2]C1 | -32.5 ± 0.6 | 51.5 ± 0.6 |
| N=C1N=C(C[SiH3])CO1 | -25.4 ± 0.6 | 52.9 ± 0.6 |
| N=C1COC=N[SiH2]C1 | -35.7 ± 0.6 | 53.5 ± 0.6 |
| COC#N.N#CC[SiH3] | 5.6 ± 0.6 | 84.5 ± 0.6 |

# CCC(C)(CO)OC=O

| product | reaction energy (kcal/mol) | barrier (kcal/mol) |
|---|---|---|
| C=C(CC)CO.O=CO | 19.0 ± 0.4 | 46.5 ± 0.4 |
| CC/C(C)=C\O.O=CO | 14.8 ± 0.4 | 51.1 ± 0.4 |
| C/C=C(/C)CO.O=CO | 18.3 ± 0.4 | 51.4 ± 0.4 |
| CCC(C)(O)COC=O | -0.9 ± 0.4 | 62.3 ± 0.4 |
| C/C=C(\C)CO.O=CO | 17.4 ± 0.4 | 62.6 ± 0.4 |
| C[C@]1(CO)CC[C@@H](O)O1 | 1.2 ± 0.4 | 85.1 ± 0.4 |
| C=O.CCC(C)OC=O | 20.2 ± 0.4 | 88.5 ± 0.4 |
| CC(=O)CO.CCC=O | 20.4 ± 0.4 | 90.0 ± 0.4 |
| CC(O)(CO)CCC=O | 10.9 ± 0.4 | 91.3 ± 0.4 |